Easiest computed reactions found for CC(=O)C1=CC(=O)OC1=O, by partner (gas phase, no zero-point energy; relative to separate molecules; ±0.9 kcal/mol)

- dimethylborane → CB(C)C1(C(C)=O)CC(=O)OC1=O (barrier 5 kcal/mol, reaction energy -37 kcal/mol)
- hydrogen sulfide → C/C(O)=C1\C(=O)OC(=O)C1S (barrier 17 kcal/mol, reaction energy -17 kcal/mol)
- boron trifluoride → CC(=O)C1=CC(F)(OB(F)F)OC1=O (barrier 24 kcal/mol, reaction energy 6 kcal/mol)
- hydrogen cyanide → CC1=C2C(=O)OC(=O)C2N=CO1 (barrier 25 kcal/mol, reaction energy -13 kcal/mol)
- hydrazine → CC(=O)C1=CC(O)(NN)OC1=O (barrier 31 kcal/mol, reaction energy -9 kcal/mol)
- dimethylamine → CC(=O)C1=CC(=O)OC1(O)N(C)C (barrier 26 kcal/mol, reaction energy -10 kcal/mol)